Calculated reactions, lowest barriers found (gas phase, no zero-point energy; ±2 kcal/mol)

# S=NC1(S)NNSN1S
1. SC12N=[SH]SN1SNN2; ΔE -10.5 kcal/mol; Ea = 17.7 kcal/mol
2. S=[NH+]C1([S-])NNSN1S; ΔE 5.3 kcal/mol; Ea = 23.6 kcal/mol  ([1,3] hydrogen shift)
3. [S-]N1SNNC1(S)N=[SH+]; ΔE 12.6 kcal/mol; Ea = 25.6 kcal/mol  ([1,5] hydrogen shift)
4. SS/N=C1\NNSN1S; ΔE -33.2 kcal/mol; Ea = 31.1 kcal/mol  ([1,3] shift of a group)